Calculated reaction path (gas phase, electronic energies; ±0.6 kcal/mol)

C=C1[C@H](O)[C@H]1OCF → C=O.OC1C=C1CF (loss of formaldehyde)

Start (Å)
C -0.444 -0.849 -1.796
C -0.092 0.055 -0.900
C -0.191 1.426 -0.407
O 0.346 2.450 -1.189
C 0.730 0.414 0.267
O 0.430 -0.008 1.574
C -0.049 -1.290 1.690
F -1.417 -1.316 1.491
H -1.118 -0.598 -2.602
H -0.070 -1.862 -1.747
H -1.084 1.669 0.160
H 0.579 3.175 -0.605
H 1.791 0.553 0.097
H 0.136 -1.619 2.708
H 0.390 -1.959 0.950

Saddle point (Å), 66.4 kcal/mol above the start
C -0.687 -0.967 -1.185
C 0.139 0.127 -0.959
C -0.011 1.477 -0.426
O 0.381 2.549 -1.247
C 1.012 0.490 0.058
O 0.408 -0.042 1.608
C 0.097 -1.243 1.553
F -1.488 -1.372 0.298
H -1.579 -0.818 -1.777
H -0.228 -1.940 -1.305
H -0.806 1.724 0.275
H 0.511 3.317 -0.686
H 2.069 0.521 0.270
H -0.440 -1.676 2.390
H 0.559 -1.907 0.828

Product (Å), 19.3 kcal/mol from the start
C -0.106 -1.381 -1.503
C 0.682 -0.286 -0.914
C 0.632 1.055 -0.299
O 0.130 2.101 -1.105
C 1.830 0.317 -0.771
O -0.647 0.635 2.869
C -1.370 -0.239 2.454
F -1.108 -1.783 -0.625
H -0.589 -1.044 -2.419
H 0.518 -2.247 -1.713
H 0.416 1.181 0.756
H 0.091 2.894 -0.569
H 2.880 0.355 -0.992
H -2.002 -0.827 3.136
H -1.425 -0.490 1.386

Changing bonds at start, saddle and product (Å; atoms numbered as listed): C5-O6 1.41, 1.75, 4.41; C7-F8 1.38, 2.03, 3.45; C1-F8 3.46, 1.73, 1.39